Loss of hydrogen sulfide, calculated barrier and reaction energy (gas phase, electronic energies; products apart; closed-shell steps only; from a machine-learned potential)

(barrier, reaction energy; eV)
C[C@@H](S)N/C=C\[C@@](C)(S)C#N | C/C(C#N)=C\C=N\C(C)S.S | 1.38 ± 0.03 | 0.47 ± 0.03
CCC(S)(S)NC(C)=S | CC/C(S)=N/C(C)=S.S | 1.87 ± 0.03 | 0.68 ± 0.03
CC[C@@](C)(S)[C@](C)(F)OC | C=C(CC)C(C)(F)OC.S | 3.01 ± 0.03 | 0.93 ± 0.03
C=C(C)/C(NS)=C(\C)O | C=C(C)C(=N)C(C)=O.S | 1.41 ± 0.03 | -0.09 ± 0.03
CC(S)C(=O)CO | C=CC(=O)CO.S | 3.13 ± 0.09 | 0.93 ± 0.02
C=C=C1O[C@@H](C)[C@@]1(O)S | C=C=C1OC(C)C1=O.S | 2.05 ± 0.03 | 0.36 ± 0.03